Calculated reaction energies (electronic energies, gas phase; products apart; closed-shell steps only; ±0.6 kcal/mol)

**CN1NN=C1SN**
→ C/N=C(/N=N)SN: ΔE -19.3 kcal/mol  (ring opening)
→ CN=N.N#CSN: ΔE -14.2 kcal/mol  (retro-[2+2] cycloaddition)
→ C[N+]1=C(SN)N[N-]1: ΔE 9.1 kcal/mol  ([1,2] hydrogen shift)
**C#CC1(Cl)ON(C)CC1=N**
→ C#CC(O)(Cl)C(=N)CN=C: ΔE -31.4 kcal/mol
**C=C(C)C1(Br)CSC1**
→ Br.C=C(C)C1=CSC1: ΔE 15.1 kcal/mol  (loss of hydrogen bromide)